Loss of acetaldehyde, calculated reaction energy (gas phase, no zero-point energy; products apart; closed-shell steps only)

reaction energy in kJ/mol
CC(=O)C1NCC(=O)C1(C)C → CC1(C)C=NCC1=O.CC=O: 87 ± 3
C[C@H](CS[C@H](C)O)ON → CC(CS)ON.CC=O: 57 ± 3
CCCC[C@](C)([SiH3])[C@@H](C)O → CC=O.CCCCC(C)[SiH3]: 50 ± 3
C=C=C(C)OC(C)(O)OC=C → C=C=C(C)OC(C)=O.CC=O: -37 ± 2
COC(=O)OCCO → CC=O.COC(=O)O: 10 ± 1
C[C@H](O)O[C@@]1(O)CN1 → CC=O.OC1(O)CN1: 62 ± 2